Calculated relative energies of isomers, kJ/mol (electronic energies, gas phase; best shapes found; machine-learned potential)

CSCCCC(C)=O  0
CCCSCC(C)=O  3 ± 2
C=C(O)CCCSC  54 ± 2

---

NC1N=CCC(=O)C1=C=S  0
NC1=N[C@@H]2C[C@]2(O)C1=C=S  56 ± 3
N=C1N[C@@H]2C[C@]2(O)C1=C=S  70 ± 3
C=C(O)/C=N\C(N)=C=C=S  117 ± 3
NC1=C2C(=S)C2(O)CC=N1  134 ± 3

---

NC/C=C1/CCCC(=S)C1  0
C=C/C(=C/CN)CC(=C)S  92 ± 3
[NH3+]C/C=C1\C=C([S-])CCC1  109 ± 3
C=C(CCN)CCC=C=S  109 ± 3

---

CS(=O)(=O)CCCC(=O)N=[N+]=[N-]  0
C=S(=O)(O)CCCC(=O)N=[N+]=[N-]  197 ± 4
CS(=O)(O)=CCCC(=O)N=[N+]=[N-]  199 ± 4

---

C=CCCCC(=O)OO  0
C=CCCCC1(O)OO1  69 ± 2
OOC1CCC=CCO1  78 ± 2
C=CCC/C=C(/O)OO  122 ± 2

---

CC(N)/C=C\C#N  0
C[C@@H]1N[C@H]1C=C=N  155 ± 2
CC(N)C=C=C=N  164 ± 2
NC#C[C@@H]1C[C@@H]1N  193 ± 2
CC([NH3+])C#C[C-]=N  412 ± 2